Lowest calculated barriers found (gas phase, electronic energies; reactants and products apart; closed-shell steps only; from a machine-learned potential)

Reactions of C[C@@H]1[C@H]2CN=N[C@@]12F

| product | reaction energy (kcal/mol) | barrier (kcal/mol) |
|---|---|---|
| C=N/N=C(F)\C=C\C | -6 ± 1 | 44 ± 2 |
| CC1CC=NN=C1F | -18 ± 1 | 48 ± 1 |
| CC1C=CNN=C1F | -22 ± 1 | 48 ± 1 |
| CC1=CCNN=C1F | -18 ± 1 | 58 ± 1 |
| C/C=C1/N=NCC1F | -12 ± 1 | 61 ± 2 |

Reactions of C/N=C1/CC=N1.CSSC(C)O

| product | reaction energy (kcal/mol) | barrier (kcal/mol) |
|---|---|---|
| C/N=C1/CCN1CC(O)SSC | -20 ± 1 | 65 ± 2 |

Reactions of CC(=O)OC1COC(=O)C1

| product | reaction energy (kcal/mol) | barrier (kcal/mol) |
|---|---|---|
| CC(=O)O.O=C1C=CCO1 | +13 ± 1 | 45 ± 1 |
| CC(=O)O.O=C1CC=CO1 | +15 ± 1 | 56 ± 1 |
| C=C(O)OC1COC(=O)C1 | +28 ± 1 | 76 ± 1 |
| CC(=O)OC1C=C(O)OC1 | +21 ± 1 | 78 ± 1 |
| CC(=O)OC(C=C=O)CO | +33 ± 1 | 79 ± 1 |
| CC(=O)OC(C=O)CC=O | +25 ± 1 | 85 ± 1 |

Reactions of C#C[C@@H]1C(=O)OC[C@@H]1CN

| product | reaction energy (kcal/mol) | barrier (kcal/mol) |
|---|---|---|
| C#C[C@@H]1C(=O)NC[C@H]1CO | -5 ± 1 | 43 ± 1 |
| C#C/C=C(\O)OC/C=C/N | +28 ± 1 | 82 ± 1 |
| C#C[C@H](C=O)[C@H](C=O)CN | +20 ± 1 | 86 ± 1 |